Lowest calculated barriers found (electronic energies, gas phase; relative to separate molecules; machine-learned potential, ±0.6 kcal/mol)

# CC(=O)NCN=C=S.O=CO
  CC(O)(NCN=C=S)OC=O   ΔE = 5 kcal/mol; barrier 14 kcal/mol  (addition)
  CC(=O)NC/N=C(/S)OC=O   ΔE = 4 kcal/mol; barrier 26 kcal/mol  (addition)
  CC(=O)N(CN=C=S)C(O)O   ΔE = 1 kcal/mol; barrier 50 kcal/mol  (addition)

* * *

# N#CCN=C=S.NO
  N#CC/N=C(/S)NO   ΔE = -5 kcal/mol; barrier 27 kcal/mol  (addition)
  N#CC/N=C(/S)ON   ΔE = -4 kcal/mol; barrier 36 kcal/mol  (addition)
  N=C(CN=C=S)NO   ΔE = -17 kcal/mol; barrier 47 kcal/mol  (addition)
  N=C(CN=C=S)ON   ΔE = -16 kcal/mol; barrier 52 kcal/mol  (addition)